Calculated reactions, lowest barriers found (gas phase, no zero-point energy; reactants and products apart; closed-shell steps only; from a machine-learned potential)

product, barrier, reaction energy (kcal/mol)

Reactions of c1csc([C@H]2CC[C@H]([C@@H]3CO3)C2)c1
O=CC[C@H]1CC[C@H](c2cccs2)C1	60.0 ± 2.2	-21.6 ± 0.9
CC(=O)[C@H]1CC[C@H](c2cccs2)C1	61.9 ± 2.2	-29.2 ± 0.9
Reactions of O=[N+]([O-])[C@H]1CC[C@@H](c2ccco2)C1
C1=CCC(c2ccco2)C1.O=NO	51.3 ± 0.9	19.2 ± 0.9
O=NO[C@H]1CC[C@@H](c2ccco2)C1	63.1 ± 0.9	3.4 ± 0.9
[O-][N+]1=CCC(c2ccco2)CCO1	91.2 ± 1.0	24.6 ± 0.9
Reactions of BC/C(=C\C)C(=C)CC
CCC1=C(CC)CBC1	57.4 ± 0.7	-25.9 ± 0.6
Reactions of N#CC[C@H]1CC[C@H](C2CC2)C1
C/C=C/[C@H]1CC[C@H](CC#N)C1	71.8 ± 2.1	-8.1 ± 0.8
C=C(C)[C@H]1CC[C@H](CC#N)C1	71.8 ± 2.1	-8.4 ± 0.8
CC/C=C1/CCC(CC#N)C1	77.3 ± 2.1	-9.2 ± 0.8
Reactions of C=CN(S)C=C.N#C[C@H]1C[C@H]1N1OO1
C=CN(C=C)SC(=N)[C@H]1C[C@H]1N1OO1	51.7 ± 1.0	-13.5 ± 1.0
C=CN(S)[C@@H]1CC[C@@H](N2OO2)C=C=N1	54.5 ± 2.2	-6.9 ± 1.0
Reactions of C[C@H]1C[C@H](F)NN1
CC1CC=NN1.F	43.3 ± 0.5	5.4 ± 0.5
CC1C=CNN1.F	47.7 ± 0.5	18.3 ± 0.5
C[C@@H]1NNC[C@H]1F	87.2 ± 0.5	5.9 ± 0.5
C.FC1CC=NN1	87.6 ± 2.1	7.7 ± 0.5
CC(C)N/N=C\F	108.5 ± 0.5	8.4 ± 0.5
Reactions of CC(=O)[C@H]1CC[C@H](S(C)(=O)=O)C1
C=S(=O)(O)C1CCC(C(C)=O)C1	66.0 ± 0.8	47.1 ± 0.8
CC(=O)C1CCC(=S(C)(=O)O)C1	72.4 ± 0.8	51.5 ± 0.8
C/C(O)=C1/CCC(S(C)(=O)=O)C1	73.7 ± 0.8	10.3 ± 0.8
CC=O.CS(=O)(=O)C1C=CCC1	89.1 ± 0.9	29.6 ± 0.8
C=C=O.CS(=O)(=O)C1CCCC1	93.2 ± 0.8	29.9 ± 0.8
Reactions of CCC1=C(C)N(O)C=CO1
CCC1(O)OC=CN=C1C	23.2 ± 0.8	-46.2 ± 0.7
C/C=C1\OC[C@H]2N(O)[C@@]12C	84.7 ± 0.7	8.4 ± 0.7
Reactions of Nc1ccc(C2CCCC2)cc1
N=C1C=CC(C2CCCC2)=CC1	81.9 ± 0.8	26.4 ± 0.8
Reactions of C=C(N)/C(=C\O)CCl
C/C(N)=C(\C=O)CCl	15.2 ± 0.6	-12.2 ± 0.6
NC1=C(CCl)C(O)C1	54.3 ± 0.6	10.2 ± 0.6
N[C@H]1C[C@@]1(C=O)CCl	69.5 ± 0.6	5.7 ± 0.6
Reactions of COC1CCCC1
C1=CCCC1.CO	67.7 ± 0.3	16.0 ± 0.3
[CH2-]/[O+]=C/CCCC	88.0 ± 0.3	64.5 ± 0.3
Reactions of CC(C)[C@H]1CC[C@H](c2cccs2)C1
CC(C)C1CCC(=C=C/C=C\S)C1	94.3 ± 0.9	45.6 ± 0.9